[R]CC(=O)OC with chloride (substitution at carbon): computed barriers for 5 substituents R (gas phase, no zero-point energy; relative to the pair in contact; products in contact; closed-shell steps only; lowest routes found; from a machine-learned potential, ±0.6 kcal/mol)

R = carboxymethyl: COC(=O)CCC(=O)O.[Cl-] → CO[C-]=O.O=C(O)CCCl

R,barrier / kcal/mol,reaction energy / kcal/mol
isopropyl,71.3,63.1
carboxymethyl,86.0,75.9
H,67.5,62.5
methylsulfinyl,77.8,65.7
aminomethyl,72.4,62.6